Calculated reactions, lowest barriers found (electronic energies, gas phase; products in contact; from a machine-learned potential)

reactant: CC(C)(C[OH2+])CCl
product: CCC1(C)C[Cl+]1.O
barrier: 97 ± 2 kJ/mol
reaction energy: 52 ± 2 kJ/mol

reactant: CC(C)(C[OH2+])CCl
product: CC1(C)C[Cl+]C1.O
barrier: 110 ± 2 kJ/mol
reaction energy: 87 ± 2 kJ/mol

reactant: CC(C)(C[OH2+])CCl
product: C[C+](C)CCCl.O
barrier: 130 ± 2 kJ/mol
reaction energy: 31 ± 2 kJ/mol

reactant: CC(C)(C[OH2+])CCl
product: CC1(C)CC[Cl+]1.O
barrier: 160 ± 2 kJ/mol
reaction energy: 48 ± 2 kJ/mol

reactant: CC(C)(C[OH2+])CCl
product: CC(C)(C=[OH+])CCl.[H][H]
barrier: 309 ± 2 kJ/mol
reaction energy: 143 ± 2 kJ/mol

* * *

reactant: CC(C)(F)C[OH2+]
product: CC[C+](C)F.O
barrier: 96 ± 2 kJ/mol
reaction energy: 4 ± 2 kJ/mol

reactant: CC(C)(F)C[OH2+]
product: CC(C)([OH2+])CF
barrier: 117 ± 2 kJ/mol
reaction energy: -7 ± 2 kJ/mol

reactant: CC(C)(F)C[OH2+]
product: C[C+](C)CF.O
barrier: 184 ± 2 kJ/mol
reaction energy: 98 ± 2 kJ/mol

reactant: CC(C)(F)C[OH2+]
product: CC(C)(F)C=[OH+].[H][H]
barrier: 272 ± 2 kJ/mol
reaction energy: 110 ± 2 kJ/mol

* * *

reactant: CC(C)(C[OH2+])CC#N
product: CC(C)(CO)CC#[NH+]
barrier: 43 ± 2 kJ/mol
reaction energy: -22 ± 2 kJ/mol

reactant: CC(C)(C[OH2+])CC#N
product: CC1(C)CC#[N+]C1.O
barrier: 157 ± 2 kJ/mol
reaction energy: 151 ± 2 kJ/mol

reactant: CC(C)(C[OH2+])CC#N
product: CC(C)(C=[OH+])CC#N.[H][H]
barrier: 300 ± 2 kJ/mol
reaction energy: 136 ± 2 kJ/mol

* * *

reactant: CC(C)(CN)C[OH2+]
product: CC1(C)C[NH2+]C1.O
barrier: 29 ± 2 kJ/mol
reaction energy: -100 ± 2 kJ/mol

reactant: CC(C)(CN)C[OH2+]
product: C[C+](C)CCN.O
barrier: 53 ± 2 kJ/mol
reaction energy: -4 ± 2 kJ/mol

reactant: CC(C)(CN)C[OH2+]
product: CC[C+](C)CN.O
barrier: 58 ± 2 kJ/mol
reaction energy: -7 ± 2 kJ/mol

reactant: CC(C)(CN)C[OH2+]
product: CC(C)(C=[OH+])CN.[H][H]
barrier: 247 ± 2 kJ/mol
reaction energy: 81 ± 2 kJ/mol

* * *

reactant: CC(C)(Cl)C[OH2+]
product: CC1(C)C[Cl+]1.O
barrier: 58 ± 2 kJ/mol
reaction energy: 27 ± 2 kJ/mol

reactant: CC(C)(Cl)C[OH2+]
product: CC[C+](C)Cl.O
barrier: 104 ± 2 kJ/mol
reaction energy: 23 ± 2 kJ/mol

reactant: CC(C)(Cl)C[OH2+]
product: CC(C)(Cl)C=[OH+].[H][H]
barrier: 284 ± 2 kJ/mol
reaction energy: 111 ± 2 kJ/mol

* * *

reactant: CC(C)(C)C[OH2+]
product: CC[C+](C)C.O
barrier: 53 ± 1 kJ/mol
reaction energy: -14 ± 1 kJ/mol

reactant: CC(C)(C)C[OH2+]
product: C.C[C+](C)CO
barrier: 157 ± 1 kJ/mol
reaction energy: 74 ± 1 kJ/mol

reactant: CC(C)(C)C[OH2+]
product: CC(C)(C)C=[OH+].[H][H]
barrier: 253 ± 1 kJ/mol
reaction energy: 83 ± 1 kJ/mol